Loss of methanethiol, calculated (gas phase, electronic energies; products apart; closed-shell steps only; from a machine-learned potential)

barrier, reaction energy in eV
CS[C@](O)(CBr)[C@H](C)F>>CC(F)C(=O)CBr.CS  2.11 ± 0.03  0.63 ± 0.03
CSC(C)(P)C(C)(C)O>>CC(=P)C(C)(C)O.CS  2.25 ± 0.03  0.89 ± 0.03
CS[C@](O)(CBr)[C@H](C)F>>CC(F)/C(O)=C/Br.CS  2.79 ± 0.03  0.89 ± 0.03
CSC(C)(C)CCF>>C=C(C)CCF.CS  2.94 ± 0.03  1.00 ± 0.02
CS[C@](O)(CBr)[C@H](C)F>>C/C(F)=C(\O)CBr.CS  2.96 ± 0.09  0.96 ± 0.03
CSC(C)(C)CCF>>CC(C)=CCF.CS  2.96 ± 0.02  0.98 ± 0.02
CS[C@H](C)[C@H](N)[C@@H](N)Br>>C=C[C@H](N)[C@@H](N)Br.CS  2.99 ± 0.03  1.05 ± 0.03
CSC(C)(P)C(C)(C)O>>C=C(P)C(C)(C)O.CS  3.00 ± 0.09  1.00 ± 0.03